[R]CC(=O)OC with silane: computed barriers for 5 substituents R (electronic energies, gas phase; reactants and products apart; closed-shell steps only; lowest routes found; ±2 kJ/mol)

R = chloro: COC(=O)CCl.[SiH4] → COC(=O)C([SiH3])Cl.[H][H]

barrier, reaction energy (kJ/mol)
R = chloro, 310, 24
R = silyl, 313, 11
R = cyanomethyl, 326, 28
R = methyl, 327, 26
R = fluoro, 328, 36